Computed reactant, transition state and product (electronic energies, gas phase; machine-learned potential, ±2 kJ/mol)

CC1(S)CCN=N1 → CC1([S-])CCN=[NH+]1 ([1,3] hydrogen shift)

Start (Å)
C -1.660 -0.811 0.229
C -0.476 0.115 0.072
S -0.965 1.767 -0.528
C 0.661 -0.404 -0.804
C 1.884 0.079 -0.040
N 1.404 0.298 1.347
N 0.170 0.327 1.408
H -1.329 -1.769 0.631
H -2.138 -0.975 -0.735
H -2.389 -0.383 0.912
H -1.623 2.114 0.584
H 0.623 -1.493 -0.833
H 0.614 -0.029 -1.823
H 2.716 -0.618 -0.017
H 2.252 1.045 -0.390

Saddle point (Å), 137 kJ/mol above the start
C -1.687 -0.873 0.120
C -0.596 0.147 -0.111
S -1.218 1.811 -0.470
C 0.639 -0.366 -0.844
C 1.807 0.118 0.028
N 1.228 0.686 1.255
N -0.020 0.629 1.189
H -1.274 -1.802 0.518
H -2.185 -1.084 -0.825
H -2.430 -0.479 0.811
H -0.717 1.622 1.217
H 0.611 -1.455 -0.891
H 0.699 0.025 -1.855
H 2.521 -0.658 0.296
H 2.364 0.937 -0.429

Product (Å), 89 kJ/mol from the start
C -1.746 -0.769 0.073
C -0.593 0.182 -0.157
S -1.059 1.814 -0.718
C 0.648 -0.447 -0.797
C 1.799 0.216 -0.044
N 1.258 0.664 1.245
N 0.006 0.608 1.128
H -1.420 -1.682 0.575
H -2.170 -1.027 -0.896
H -2.528 -0.281 0.653
H -0.575 1.037 1.844
H 0.652 -1.525 -0.626
H 0.676 -0.248 -1.863
H 2.663 -0.417 0.130
H 2.131 1.134 -0.536

Bond lengths, start to saddle to product (Å; atoms in order): S3–H11 1.34, 1.77, 2.72; N7–H11 2.66, 1.21, 1.02


CN(CF)C(C)(CCl)SN → C=C(CCl)N(C)CF.NS

Start (Å)
C -0.369 -0.543 -2.080
N 0.210 -0.882 -0.786
C 0.058 -2.219 -0.391
F -1.258 -2.537 0.022
C 0.198 0.162 0.219
C 0.770 1.456 -0.335
C 0.925 -0.241 1.493
Cl 2.661 -0.601 1.233
S -1.572 0.426 0.760
N -1.430 1.883 1.642
H -1.383 -0.145 -1.996
H 0.253 0.185 -2.598
H -0.405 -1.445 -2.685
H 0.267 -2.868 -1.236
H 0.705 -2.465 0.444
H 0.171 1.832 -1.160
H 1.790 1.279 -0.679
H 0.783 2.210 0.447
H 0.874 0.589 2.191
H 0.480 -1.117 1.951
H -1.958 2.627 1.208
H -1.750 1.753 2.591

Saddle point (Å), 224 kJ/mol above the start
C -0.051 -0.817 -2.180
N 0.359 -0.998 -0.789
C 0.431 -2.355 -0.311
F -0.828 -2.849 -0.105
C 0.561 0.044 -0.011
C 0.515 1.383 -0.532
C 0.709 -0.131 1.465
Cl 2.451 -0.355 1.831
S -2.331 1.196 0.607
N -1.409 2.082 1.864
H -0.870 -0.102 -2.216
H 0.782 -0.463 -2.784
H -0.399 -1.772 -2.557
H 0.910 -2.960 -1.078
H 0.994 -2.401 0.615
H -0.644 1.560 -0.394
H 0.780 1.494 -1.576
H 1.013 2.092 0.118
H 0.352 0.782 1.941
H 0.165 -0.985 1.848
H -1.632 3.064 1.747
H -1.837 1.829 2.749

Product (Å), 72 kJ/mol from the start
C 0.664 -0.945 -2.444
N 0.763 -1.126 -1.010
C 0.411 -2.392 -0.511
F -0.986 -2.574 -0.459
C 0.566 0.002 -0.216
C 0.377 1.238 -0.707
C 0.574 -0.184 1.269
Cl 2.170 -0.744 1.875
S -2.687 1.728 1.543
N -1.367 2.498 2.330
H -0.328 -0.603 -2.750
H 1.403 -0.216 -2.774
H 0.872 -1.895 -2.930
H 0.792 -3.164 -1.173
H 0.779 -2.538 0.499
H -1.986 1.219 0.521
H 0.308 1.446 -1.762
H 0.301 2.067 -0.019
H 0.369 0.767 1.747
H -0.157 -0.918 1.598
H -1.506 3.498 2.336
H -1.313 2.173 3.285

Changing bonds at start, saddle and product (Å; atoms numbered as listed): C5–S9 1.87, 3.17, 4.08; C6–H16 1.09, 1.18, 2.66; S9–H16 2.95, 1.99, 1.34